Loss of formaldehyde, calculated barrier and reaction energy (gas phase, no zero-point energy; products apart, ions in contact; closed-shell steps only; from a machine-learned potential, ±0.7 kcal/mol)

(barrier, reaction energy; kcal/mol)
COCNC(=O)CNC(C)=O → C=O.CNC(=O)CNC(C)=O: 78, 13
COCOC(=[OH+])Cc1ccc(C(F)(F)F)cc1 → C=O.COC(=[OH+])Cc1ccc(C(F)(F)F)cc1: 63, 10
CNC(=O)COC → C=C(O)NC.C=O: 74, 33
CCC(CO)C(C)=C=O → C=O.CCCC(C)=C=O: 92, 19
COC(C)=C=C=N → C=O.CC#CC=N: 53, 14
CC(=O)OCC(=O)NC[SiH3] → C=O.CC(=O)C(=O)NC[SiH3]: 88, 31
C=C(C)CNC(=O)CCO → C=C(C)CNC(C)=O.C=O: 96, 21
O=C(/C=C/OCO)C(F)=S → C=O.O=C(/C=C/O)C(F)=S: 54, 15
N#CCCC(=O)NCCO → C=O.CNC(=O)CCC#N: 96, 21
COCNC(C)=O → C=O.COC(C)=N: 85, 30